Isomers by computed energy, kcal/mol (gas phase, electronic energies; best shapes found)

C=C1OCCCC1=O  0.0
C=C1OC(C)OC1=C  8.2 ± 0.3
C=COC(=C)C(C)=O  15.9 ± 0.3
C=C1OCCOC1=C  21.0 ± 0.3
C1COC2=C(CC2)O1  31.1 ± 0.3
C=C=C1COCCO1  40.6 ± 0.3
C#CC(=C)OCCO  46.0 ± 0.3
C=C1OCC=[O+][C-]1C  56.1 ± 0.3

C/N=C\N[SiH3]  0.0
N/C=N\C[SiH3]  10.3 ± 0.3
N[C]NC[SiH3]  34.9 ± 0.4

CN[C@H]1[C@@H](C)CS[C@@H]1C  0.0
CC[C@@]1(NC)SC[C@@H]1C  10.5 ± 0.6
CC/C(=N\C)C(C)CS  11.4 ± 0.7
CC[C@H](NC)[C@@H](C)C=S  19.1 ± 0.6

C[Si](O)(Br)S/N=C\S  0.0
OC[SiH](Br)SNC=S  51.9 ± 0.6
OC[SiH](Br)S/N=C\S  53.6 ± 0.6
OC[SiH](/N=C/S)SBr  61.9 ± 0.6
OC[SiH](Br)SN[C]S  83.9 ± 0.6

CC(=O)/C=C/C(N)CC#N  0.0
CC(=O)CC(N)/C=C/C#N  0.9 ± 0.7
CC(=O)C[C@@H]1N[C@H]1CC#N  10.8 ± 0.7
C/C(O)=C/[C@@H]1N[C@H]1CC#N  16.7 ± 0.7
C[C@@]1(O)C[C@H]2[C@H](CC#N)N21  27.6 ± 0.7

NCCNC=S  0.0
N=CC(S)CN  9.3 ± 0.4
NCC/N=C/S  13.1 ± 0.4
NCC(N)C=S  14.0 ± 0.4
NC[C@@H]1N[C@H]1S  26.7 ± 0.4
NC[CH-]/[NH+]=C/S  44.3 ± 0.4
[NH3+]C[C-]1NC1S  90.7 ± 0.4